Calculated reactions, lowest barriers found (gas phase, electronic energies; products apart; machine-learned potential)

Reactions of CCC(BCO)=C(C)C
1. CCC(B1CO1)=C(C)C.[H][H]; ΔE = 23 ± 3 kJ/mol, Ea = 167 ± 3 kJ/mol
2. CCC(CBO)=C(C)C; ΔE = -197 ± 3 kJ/mol, Ea = 173 ± 3 kJ/mol
3. CC(C)C1(BCO)CC1; ΔE = 30 ± 3 kJ/mol, Ea = 331 ± 9 kJ/mol
4. CCC(B(C)O)=C(C)C; ΔE = -230 ± 3 kJ/mol, Ea = 356 ± 3 kJ/mol